Calculated reactions, lowest barriers found (gas phase, no zero-point energy; products apart, ions in contact; machine-learned potential)

Start: C=CC/C(C)=C(/Br)PSC
→ CS[PH2]1CC=CC(C)=C1Br: barrier 213 ± 3 kJ/mol, reaction energy 107 ± 3 kJ/mol
→ CSP1CCCC(C)=C1Br: barrier 334 ± 9 kJ/mol, reaction energy -115 ± 3 kJ/mol

* * *

Start: NNN=C=C=C=O
→ N#CC#C[O-].N=[NH2+]: barrier 42 ± 2 kJ/mol, reaction energy 29 ± 2 kJ/mol  (dissociation)
→ N#CC=C=O.N=N: barrier 42 ± 2 kJ/mol, reaction energy -95 ± 2 kJ/mol
→ N#CC(=C=O)NN: barrier 103 ± 2 kJ/mol, reaction energy -138 ± 2 kJ/mol  ([1,3] shift of a group)
→ N=NC#CC(N)=O: barrier 234 ± 2 kJ/mol, reaction energy -86 ± 2 kJ/mol  ([1,5] shift of a group)

* * *

Start: C=CBC(C=C)OCF
→ C=CB/C=C/C.O=CF: barrier 175 ± 3 kJ/mol, reaction energy -48 ± 3 kJ/mol
→ BC/C=C\C=C.O=CF: barrier 217 ± 3 kJ/mol, reaction energy 10 ± 3 kJ/mol
→ C=C=CBC=C.OCF: barrier 316 ± 3 kJ/mol, reaction energy 86 ± 3 kJ/mol
→ C[C@H]1C=CB[C@@H]1OCF: barrier 405 ± 3 kJ/mol, reaction energy -81 ± 3 kJ/mol